Lowest calculated barriers found (gas phase, no zero-point energy; relative to separate molecules; machine-learned potential, ±2 kJ/mol)

reactant: FC1=CC(Cl)O1.N#C/N=C(\Cl)Br
product: F[C@@]12O[C@@H](Cl)[C@@H]1N=C=N[C@@]2(Cl)Br
barrier: 167 kJ/mol
reaction energy: -23 kJ/mol

reactant: FC1=CC(Cl)O1.N#C/N=C(\Cl)Br
product: N#CN([C@@H](Cl)Br)[C@]1(F)C=C(Cl)O1
barrier: 206 kJ/mol
reaction energy: -69 kJ/mol

reactant: C=N[C@@H]1[C@@H](C)[C@@H]1CF
product: C/N=C\C(C)/C=C/F
barrier: 166 kJ/mol
reaction energy: -9 kJ/mol

reactant: C=N[C@@H]1[C@@H](C)[C@@H]1CF
product: C/N=C/C(C)/C=C\F
barrier: 206 kJ/mol
reaction energy: -30 kJ/mol

reactant: C=N[C@@H]1[C@@H](C)[C@@H]1CF
product: C=CC(/C=N/C)CF
barrier: 248 kJ/mol
reaction energy: -22 kJ/mol